[1,3] hydrogen shift: 6 computed examples (electronic energies, gas phase; closed-shell steps only; from a machine-learned potential, ±0.6 kcal/mol)

(barrier; kcal/mol)
C/C(CC(=N)O)=N\S>>C/C(=C\C(=N)O)NS  60.4
CC(CC(C)Cl)=C(S)S>>C/C(CC(C)Cl)=C(\[S-])[SH2+]  43.7
COC1(F)CCC(O)=NO1>>COC1(F)CCC(=O)NO1  39.6
CC1=CC=C(N)CO1>>CC1=CCC(=N)CO1  68.6
CC1=C=C(S)C2=C(CC2)C1>>CC1=CC(=S)C2=C(CC2)C1  16.3
C=COC(C=C)C(=C)N>>C=COC(C=C)C(C)=N  66.2